Calculated reactions, lowest barriers found (gas phase, electronic energies; products apart; closed-shell steps only)

**C/N=C1\CC(C)COC1=S**
* C/N=C(/C=S)CC(C)C=O, energy change 35 ± 3 kJ/mol, barrier 300 ± 3 kJ/mol
* C=C(C)C/C(=N\C)C(O)=S, energy change -11 ± 3 kJ/mol, barrier 324 ± 3 kJ/mol

* * *

**CC1=CC12CS2**
* C=C1C=C1CS, energy change 18 ± 2 kJ/mol, barrier 144 ± 2 kJ/mol
* CC1=CC/1=C\S, energy change -2 ± 2 kJ/mol, barrier 171 ± 2 kJ/mol
* C#CC.C=C=S, energy change 23 ± 2 kJ/mol, barrier 174 ± 9 kJ/mol
* CC1=C=C1CS, energy change 69 ± 2 kJ/mol, barrier 174 ± 2 kJ/mol
* CC1=CC1C=S, energy change -26 ± 2 kJ/mol, barrier 177 ± 2 kJ/mol
* [CH2-]/[S+]=C1C=C/1C, energy change 169 ± 2 kJ/mol, barrier 211 ± 2 kJ/mol  (ring opening)

* * *

**Cl[C@H](Br)[C@H]1CCCCO1**
* Br.Cl/C=C1/CCCCO1, energy change 68 ± 3 kJ/mol, barrier 229 ± 3 kJ/mol  (loss of hydrogen bromide)
* Br/C=C1\CCCCO1.Cl, energy change 62 ± 3 kJ/mol, barrier 258 ± 3 kJ/mol  (loss of hydrogen chloride)
* Cl[C@H]1OCCCC[C@@H]1Br, energy change -10 ± 3 kJ/mol, barrier 299 ± 3 kJ/mol
* OCCCC/C=C(/Cl)Br, energy change 66 ± 3 kJ/mol, barrier 299 ± 3 kJ/mol
* C=CCC[C@@H](O)[C@H](Cl)Br, energy change 47 ± 3 kJ/mol, barrier 335 ± 3 kJ/mol
* OCCC/C=C/C(Cl)Br, energy change 60 ± 3 kJ/mol, barrier 359 ± 3 kJ/mol
* C1=COCCC1.ClCBr, energy change 98 ± 3 kJ/mol, barrier 394 ± 3 kJ/mol

* * *

**CC1=C(Br)C(=C=O)ON=C1**
* C/C(=C/N=O)C(Br)=C=C=O, energy change 120 ± 9 kJ/mol, barrier 165 ± 9 kJ/mol  (ring opening)